Computed reactant, transition state and product (gas phase, electronic energies; from a machine-learned potential, ±0.6 kcal/mol)

C[Si]1=[NH+][CH-]C1O → C/[Si](C=N)=C/O

Reactant (Å):
C -0.547 1.888 -0.697
Si -0.208 0.068 -1.145
N 1.448 -0.216 -0.278
C 0.996 -1.083 0.592
C -0.449 -0.907 0.636
O -1.214 -2.044 0.930
H -0.069 2.550 -1.422
H -1.622 2.072 -0.765
H -0.215 2.177 0.302
H 2.435 -0.116 -0.461
H 1.572 -1.909 1.004
H -0.724 -0.078 1.289
H -1.425 -2.472 0.099

Transition state (Å), 36.4 kcal/mol above it:
C -0.557 1.711 -0.805
Si -0.573 -0.160 -1.069
N 1.866 0.172 0.335
C 1.048 -0.724 -0.067
C -0.945 -0.720 0.643
O -1.089 -1.987 1.026
H 0.194 2.170 -1.450
H -1.527 2.129 -1.079
H -0.324 1.992 0.222
H 2.764 -0.237 0.599
H 1.257 -1.799 -0.028
H -0.979 -0.072 1.520
H -1.153 -2.541 0.237

Product (Å), at +11.7 kcal/mol:
C -0.333 1.930 -0.225
Si -0.230 0.111 0.102
N 2.398 0.001 -0.549
C 1.397 -0.723 -0.188
C -1.628 -0.823 0.518
O -1.775 -2.168 0.763
H -0.043 2.150 -1.251
H -1.353 2.274 -0.066
H 0.332 2.483 0.437
H 3.233 -0.568 -0.682
H 1.495 -1.806 -0.055
H -2.576 -0.317 0.656
H -0.938 -2.614 0.622

Changing bonds at start, saddle and product (Å; atoms numbered as listed): Si2–N3 1.89, 2.83, 2.71; C4–C5 1.46, 2.12, 3.11; Si2–C4 2.41, 1.99, 1.85


C=C(C)C(C)/N=C(\F)CS → C=C(C)C(C)N=C=CS.F (loss of hydrogen fluoride)

Reactant (Å):
C 1.089 1.981 -1.922
C 0.506 1.386 -0.880
C 0.486 2.011 0.483
C -0.183 0.050 -1.066
C -1.706 0.167 -0.981
N 0.422 -0.953 -0.187
C 0.061 -1.186 0.985
F -0.943 -0.535 1.629
C 0.671 -2.237 1.846
S -0.396 -3.703 1.972
H 1.108 1.515 -2.896
H 1.556 2.952 -1.822
H 0.979 2.980 0.462
H 1.002 1.382 1.209
H -0.532 2.149 0.847
H 0.061 -0.290 -2.072
H -2.037 0.684 -0.086
H -2.059 0.717 -1.852
H -2.161 -0.822 -0.991
H 0.780 -1.873 2.865
H 1.641 -2.509 1.446
H -0.315 -4.033 0.678

Transition state (Å), 45.7 kcal/mol above it:
C 0.975 1.737 -2.108
C 0.260 1.357 -1.049
C 0.218 2.097 0.254
C -0.570 0.095 -1.146
C -1.940 0.190 -0.492
N 0.161 -0.958 -0.444
C 0.550 -1.491 0.500
F -0.406 -0.216 2.296
C 0.993 -2.193 1.670
S 0.409 -3.891 1.731
H 0.967 1.168 -3.029
H 1.584 2.628 -2.078
H 1.020 2.832 0.296
H 0.278 1.415 1.107
H -0.731 2.625 0.354
H -0.634 -0.222 -2.185
H -1.819 0.318 0.584
H -2.471 1.038 -0.920
H -2.513 -0.716 -0.680
H 0.399 -1.494 2.386
H 2.063 -2.083 1.814
H 1.233 -4.399 0.805

Product (Å), at +19.8 kcal/mol:
C 0.818 1.978 -2.213
C 0.445 1.296 -1.128
C 0.732 1.771 0.264
C -0.313 -0.002 -1.289
C -1.687 0.016 -0.636
N 0.519 -1.101 -0.769
C 0.570 -1.558 0.343
F -0.919 0.052 2.812
C 0.688 -2.142 1.532
S -0.275 -3.578 1.896
H 0.607 1.610 -3.207
H 1.339 2.921 -2.129
H 1.294 2.701 0.237
H 1.319 1.037 0.817
H -0.184 1.936 0.830
H -0.417 -0.200 -2.354
H -1.618 0.192 0.436
H -2.285 0.811 -1.079
H -2.192 -0.935 -0.798
H -0.468 -0.658 2.413
H 1.459 -1.810 2.213
H 0.600 -4.502 1.475

Bond lengths, start to saddle to product (Å; atoms in order): C7–F8 1.36, 2.40, 3.30; C9–H20 1.09, 1.16, 2.08; F8–H20 2.51, 1.51, 0.93